Loss of isocyanic acid, calculated (gas phase, no zero-point energy; products apart; closed-shell steps only; ±0.6 kcal/mol)

barrier, reaction energy in kcal/mol
- C=C(CN)C(=N)O → C=CCN.N=C=O: 82.0, 8.3
- C=C(C[SiH2]C)OC#N → C=C=C[SiH2]C.N=C=O: 40.6, 2.8
- NP1CONC1=O → N=C=O.NPC=O: 43.1, -23.8
- C=C(OC#N)C1=CC1 → C#CC1=CC1.N=C=O: 46.0, 6.2
- C=C(C[SiH2]C)OC#N → C#CC[SiH2]C.N=C=O: 43.2, 5.6
- CCCC(N)CCOC#N → C=CC(N)CCC.N=C=O: 34.6, -7.3